Loss of hydrogen bromide, calculated (electronic energies, gas phase; products apart; closed-shell steps only; machine-learned potential, ±0.6 kcal/mol)

barrier, reaction energy in kcal/mol
C=C(Br)[C@]1(C)O[C@H]1C>>Br.C#C[C@]1(C)O[C@H]1C  68.9  34.7
C/N=C(/CCl)CBr>>Br.C=NC(=C)CCl  51.3  19.4
ON1CC1(O)OC(=S)Br>>Br.OC12CN1OC(=S)O2  29.6  -2.9
CP1C[C@]12C[C@]2(S)Br>>Br.CP1CC12CC2=S  42.6  19.4
CCSC(O)C(C)(C)Br>>Br.CCSC(O)=C(C)C  47.4  18.1
CN(O)C(O)(O)Br>>Br.CN(O)C(=O)O  6.1  -8.8
CC1=C(O)C(Br)C1>>Br.C=C1CC=C1O  44.6  24.7
N[C@H]1CNC=C[C@@]1(O)Br>>Br.NC1CNC=CC1=O  20.3  7.3
CCSC(O)C(C)(C)Br>>Br.CCSC(C)(C)C=O  30.3  12.6
C/N=C(\Br)NO>>Br.C/N=C1/NO1  45.6  33.0
ON(N=S)C1=CNN1Br>>Br.ON(N=S)C1=CN=N1  25.3  25.1
CC1=C(O)C(Br)C1>>Br.CC1=C(O)C=C1  63.8  59.5